Computed reactant, transition state and product (gas phase, electronic energies; from a machine-learned potential, ±0.03 eV)

C=C(C)C(C)(O)/C(C)=N\CS → C=C(C)C(C)(O)/C(C)=[NH+]\C[S-] ([1,3] hydrogen shift)

Start (Å)
C 1.18 1.19 -1.52
C 0.18 0.31 -1.57
C -0.48 -0.07 -2.86
C -0.23 -0.45 -0.31
C -1.66 -0.98 -0.35
O 0.59 -1.62 -0.26
C -0.10 0.45 0.93
C -0.82 1.77 0.83
N 0.49 0.23 2.03
C 1.20 -0.99 2.37
S 1.22 -1.24 4.16
H 1.55 1.66 -2.42
H 1.66 1.46 -0.59
H -0.00 0.44 -3.70
H -0.41 -1.15 -3.03
H -1.54 0.19 -2.86
H -1.79 -1.65 -1.19
H -1.85 -1.54 0.57
H -2.39 -0.18 -0.42
H 1.48 -1.36 -0.48
H -1.36 1.95 1.76
H -1.52 1.81 -0.01
H -0.11 2.58 0.69
H 0.76 -1.90 1.96
H 2.23 -0.92 2.01
H 1.74 -0.04 4.46

Saddle point (Å), 1.23 eV above the start
C 1.16 1.29 -1.41
C 0.17 0.41 -1.52
C -0.48 0.09 -2.83
C -0.25 -0.44 -0.32
C -1.72 -0.87 -0.35
O 0.48 -1.66 -0.38
C -0.02 0.33 0.97
C -0.73 1.65 1.15
N 0.73 -0.04 1.94
C 1.43 -1.32 2.26
S 1.40 -1.10 4.06
H 1.52 1.83 -2.28
H 1.64 1.51 -0.46
H 0.01 0.64 -3.63
H -0.40 -0.97 -3.05
H -1.54 0.35 -2.83
H -1.88 -1.51 -1.22
H -1.94 -1.45 0.54
H -2.39 -0.02 -0.41
H 1.40 -1.44 -0.53
H -1.12 1.72 2.16
H -1.53 1.77 0.43
H -0.03 2.47 1.00
H 0.89 -2.18 1.90
H 2.43 -1.30 1.83
H 0.80 0.22 3.17

Product (Å), 0.77 eV from the start
C 0.76 1.37 -1.86
C -0.11 0.39 -1.61
C -1.07 -0.10 -2.66
C -0.06 -0.39 -0.31
C -1.40 -0.99 0.12
O 0.80 -1.50 -0.54
C 0.39 0.47 0.86
C -0.28 1.78 1.10
N 1.12 0.02 1.82
C 1.40 -1.38 2.31
S 0.30 -1.48 3.70
H 0.79 1.85 -2.83
H 1.46 1.72 -1.11
H -0.91 0.42 -3.60
H -0.95 -1.17 -2.82
H -2.10 0.06 -2.35
H -1.73 -1.71 -0.63
H -1.28 -1.49 1.08
H -2.15 -0.21 0.22
H 1.59 -1.18 -0.99
H -1.08 1.61 1.83
H -0.70 2.21 0.20
H 0.41 2.50 1.55
H 1.19 -2.07 1.50
H 2.46 -1.41 2.57
H 1.20 0.63 2.64

Bond lengths, start to saddle to product (Å; atoms in order): S11-H26 1.34, 1.70, 2.53; N9-H26 2.74, 1.26, 1.02


NC1ON=C=NC1=S → N#CN=C=S.NC=O (retro-[4+2] cycloaddition)

Start (Å)
N 1.18 -0.60 -0.76
C 0.34 -0.43 0.39
O 0.77 0.66 1.17
N 0.44 1.97 0.42
C -0.78 1.71 0.34
N -1.73 0.93 0.33
C -1.19 -0.36 0.00
S -2.01 -1.58 -0.63
H 1.15 0.23 -1.34
H 0.85 -1.38 -1.31
H 0.44 -1.28 1.07

Saddle point (Å), 0.11 eV above the start
N 1.08 -0.08 -1.10
C 0.70 0.15 0.26
O 0.43 1.45 0.52
N -1.17 1.91 -0.18
C -1.66 0.91 0.34
N -1.63 -0.19 0.92
C -0.49 -0.91 0.68
S -0.23 -2.50 0.74
H 0.62 0.57 -1.72
H 0.92 -1.03 -1.40
H 1.48 -0.11 0.99

Product (Å), -4.10 eV from the start
N 1.26 0.69 -1.36
C 1.59 -0.16 -0.37
O 0.83 -0.57 0.48
N -1.71 1.26 -0.82
C -1.87 0.58 0.11
N -2.15 -0.13 1.17
C -1.64 -0.99 1.86
S -1.15 -2.08 2.84
H 0.31 1.03 -1.43
H 1.94 0.98 -2.03
H 2.65 -0.45 -0.40

Changing bonds at start, saddle and product (Å; atoms numbered as listed): C2-C7 1.58, 1.66, 4.02; O3-N4 1.55, 1.81, 3.39


C#C/C(OC1CO1)=C(/Cl)CC → C#CC(=O)C(Cl)(CC)CC=O

Start (Å)
C 0.88 2.60 1.18
C 0.18 1.77 0.66
C -0.66 0.81 0.02
O -1.35 1.24 -1.09
C -0.70 1.12 -2.32
C 0.30 0.10 -2.62
O 0.64 1.50 -2.41
C -0.86 -0.42 0.53
Cl -1.88 -1.52 -0.32
C -0.24 -0.94 1.78
C 0.82 -2.01 1.51
H 1.50 3.34 1.63
H -1.36 1.51 -3.08
H 0.62 -0.56 -1.83
H 0.42 -0.25 -3.63
H -1.03 -1.36 2.40
H 0.20 -0.11 2.32
H 0.39 -2.85 0.97
H 1.23 -2.39 2.44
H 1.63 -1.60 0.92

Saddle point (Å), 1.95 eV above the start
C 0.44 2.56 2.08
C -0.06 1.90 1.19
C -0.67 1.16 0.14
O -1.03 1.84 -0.92
C -0.61 1.06 -2.21
C 0.42 0.13 -1.74
O 0.18 1.69 -3.01
C -0.67 -0.24 0.16
Cl -2.00 -1.08 -0.63
C -0.02 -1.04 1.24
C 0.78 -2.22 0.69
H 0.87 3.14 2.85
H -1.55 0.68 -2.59
H 1.31 0.60 -1.35
H 0.54 -0.83 -2.24
H -0.79 -1.41 1.92
H 0.64 -0.39 1.81
H 0.15 -2.87 0.08
H 1.19 -2.82 1.51
H 1.61 -1.88 0.07

Product (Å), -1.57 eV from the start
C -1.80 1.54 2.68
C -1.27 1.46 1.60
C -0.61 1.38 0.31
O -0.37 2.38 -0.34
C -0.47 0.78 -2.60
C 0.41 0.09 -1.57
O -0.03 1.16 -3.65
C -0.18 -0.00 -0.17
Cl -1.67 -1.01 -0.22
C 0.80 -0.60 0.85
C 1.36 -1.96 0.47
H -2.28 1.63 3.62
H -1.54 0.88 -2.35
H 1.36 0.61 -1.54
H 0.60 -0.92 -1.93
H 0.29 -0.66 1.81
H 1.61 0.12 0.96
H 0.55 -2.67 0.28
H 1.97 -2.35 1.28
H 1.98 -1.90 -0.42

Bond lengths, start to saddle to product (Å; atoms in order): O4-C5 1.39, 1.57, 2.76; C6-O7 1.45, 2.03, 2.38; C6-C8 3.39, 2.22, 1.52